[3,3] sigmatropic shift, calculated (electronic energies, gas phase; machine-learned potential, ±3 kJ/mol)

(barrier; kJ/mol)
C=C(Cl)C(=C)OC(C)=S → C=C=C(Cl)CSC(C)=O: 169
C=C1CC1N=C=CS → N#CC(S)CC1=CC1: 130
C=C1CC1N=C=CS → C=C1C=N/C(=C/S)C1: 145
C=CP(C)C(C)C(=O)CNC → C/C=C(/CNC)OC/C=P\C: 211
O=C=NN1C=CNC1 → N#COC1C=NCN1: 47
C=C(C)CC(=C=C=O)SCC → C=C(C)CC(=O)C#CSCC: 142